Calculated reactions (gas phase, electronic energies; relative to separate molecules)

reactant: C=C1C[C@@H]2N[C@]12Br
product: C=C1CC=[NH+][C-]1Br
barrier: 27.7 ± 2.1 kcal/mol

reactant: C=C1C[C@@H]2N[C@]12Br
product: C=C1CC(Br)C1=N
barrier: 48.8 ± 2.1 kcal/mol


reactant: CC(C)C(=N)C(=O)N(S)S
product: CC(C)/C(N)=C(\[O-])[N+](=S)S
barrier: 38.0 ± 0.7 kcal/mol

reactant: CC(C)C(=N)C(=O)N(S)S
product: CC(C)C(=N)C(=O)N([S-])[SH2+]
barrier: 44.9 ± 0.7 kcal/mol

reactant: CC(C)C(=N)C(=O)N(S)S
product: CC(C)=C(N)C(=O)N(S)S
barrier: 71.2 ± 0.7 kcal/mol

reactant: CC(C)C(=N)C(=O)N(S)S
product: CC(C)C(=N)C=O.S=NS
barrier: 74.3 ± 0.7 kcal/mol


reactant: COCC(=O)Cl.c1ccoc1
product: COC[C@@]1(Cl)O[C@H]2C=C[C@@H]1O2
barrier: 29.1 ± 0.8 kcal/mol

reactant: COCC(=O)Cl.c1ccoc1
product: CO[C@@H](C(=O)Cl)[C@@H]1C=CCO1
barrier: 58.1 ± 0.8 kcal/mol